Calculated reactions and barriers (gas phase, no zero-point energy; products apart; closed-shell steps only)

reactant: CCN[P:1]1CCC[CH2:2][CH2:3]1
product: CCN[PH:1]CCC[CH:2]=[CH2:3]
bonds: broken P1–C3, C2–H4; formed P1–H4
barrier: 265 ± 3 kJ/mol
reaction energy: 112 ± 3 kJ/mol

reactant: CC[NH:1][P:2]1CCCC[CH2:3]1
product: C1CC[CH:3]=[P:2]C1.CC[NH2:1]
bonds: broken N1–P2, C3–H4; formed N1–H4
barrier: 268 ± 3 kJ/mol
reaction energy: 129 ± 3 kJ/mol

reactant: CC[NH:1][P:2]1CCCC[CH2:3]1
product: CC/[N:1]=[P:2]/CCCC[CH3:3]
bonds: broken N1–H4, P2–C3; formed C3–H4
barrier: 363 ± 3 kJ/mol
reaction energy: 98 ± 3 kJ/mol

reactant: C1CCP([NH:3][CH2:2][CH3:1])CC1
product: C1CCP([N:3]=[CH2:2])CC1.[CH4:1]
bonds: broken C1–C2, N3–H4; formed C1–H4
barrier: 366 ± 9 kJ/mol
reaction energy: 83 ± 3 kJ/mol

reactant: Clc1ccc(Cc2c[c:2](Cl)cc[cH:1]2)[cH:3]c1
product: Clc1ccc2[c:3](c1)[C@H:1]1C=C[C@H:2](Cl)C=C1C2
bonds: broken C3–H4; formed C1–C3, C2–H4
barrier: 374 ± 5 kJ/mol
reaction energy: 70 ± 4 kJ/mol

reactant: O=CC(=[CH2:1])[CH2:2][O:3][CH3:4]
product: O=CC([CH3:1])=[CH2:2].[O:3]=[CH2:4]
bonds: broken C2–O3, C4–H5; formed C1–H5
barrier: 196 ± 1 kJ/mol
reaction energy: 31 ± 1 kJ/mol

reactant: C(C(CO[CH3:3])=[CH2:1])=[O:2]
product: C(=C1\CO[CH2:3][CH2:1]1)/[OH:2]
bonds: broken C3–H4; formed C1–C3, O2–H4
barrier: 330 ± 1 kJ/mol
reaction energy: -27 ± 1 kJ/mol

reactant: C[O:4][CH2:3][C:2](C=O)=[CH2:1]
product: C[O:4][C:2]1(C=O)[CH2:1][CH2:3]1
bonds: broken C3–O4; formed C1–C3, C2–O4
barrier: 354 ± 8 kJ/mol
reaction energy: 30 ± 1 kJ/mol

reactant: C=C(CO[CH3:3])[CH:1]=[O:2]
product: C=C1CO[CH2:3][CH:1]1[OH:2]
bonds: broken C3–H4; formed C1–C3, O2–H4
barrier: 365 ± 1 kJ/mol
reaction energy: -16 ± 1 kJ/mol